Computed activation energies (gas phase, no zero-point energy; from a machine-learned potential, ±0.6 kcal/mol)

**[S-]Cc1ccncc1**

| product | barrier (kcal/mol) |
|---|---|
| SC=C1C=C[N-]C=C1 | 44.3 |
| [CH2-]Sc1ccncc1 | 56.2 |
| SCc1c[c-]ncc1 | 92.5 |